Isomers by computed energy, kcal/mol (electronic energies, gas phase; best shapes found; ±0.6 kcal/mol)

O=C1CCC(F)=N1  0.0
C=C(CF)N=C=O  14.6
C=C(F)CN=C=O  16.1
C=C/C(F)=N\C=O  23.1
O=C=NC1(F)CC1  23.1
O=C(F)N=C1CC1  36.3

C/C=C(/O)CNC(C)=O  0.0
C/C=C(\CN)OC(C)=O  9.6
C/C=C1\CNC(C)(O)O1  11.7
C[C@H]1O/C(=C\N)[C@H](C)O1  19.1
C=C(O)O/C(=C/C)CN  36.5
C=C[C-](C[NH3+])OC(C)=O  57.9

NCN(CC(=O)O)C(=O)O  0.0
O=C(O)N1CNC(O)(O)C1  8.2
NCN1CC(=O)OC1(O)O  17.0
NCN(C=C(O)O)C(=O)O  21.4

CC(=O)CN(CN)C(=O)O  0.0
C/C(O)=C\N(CN)C(=O)O  12.6
CC(=O)CN1CNC1(O)O  34.8

CC(=O)OC/C=C\N  0.0
CC1(C=N)OCCO1  21.1
C[C@]12OC[C@H](O1)[C@H]2N  30.9
C=C1O[C@@H](CO)[C@H]1N  35.6
C[C@@]1(O)OC[C-]2[NH2+][C@H]21  70.0
C[C]OC(C=N)CO  77.3

C[C@H]1N[C@@H](Cl)COC(Cl)=C1Br  0.0
C=C(Cl)NC(C)/C(Br)=C(\O)Cl  3.6
C=C/C(Br)=C(/Cl)OCC(N)Cl  8.4
C/C=N/C(Cl)CO/C(Cl)=C/Br  12.6

C=C(C)N(COC)C(=O)O  0.0
C=CCN(COC)C(=O)O  2.3
COCN(C(=O)O)C1CC1  7.0

CN(C)N(C)C=O  0.0
C=NCOCNC  9.3
CN1COCN1C  15.0

CCC1NSC1=O  0.0
C/C=C([O-])\C=[NH+]\S  36.0
C[C@H]1C(=O)[C@@H]1NS  37.0

C=C/C(=C\C)C(F)Cl  0.0
C/C=C(C)\C=C(\F)Cl  1.5
C[C@H]1C(=C(F)Cl)[C@@H]1C  19.0
C[C@@H](Cl)[C@@H](C)C#CF  29.2